Isomers, calculated energies in kJ/mol (gas phase, electronic energies; best shapes found; machine-learned potential, ±2 kJ/mol)

| isomer | energy |
|---|---|
| CSCCNC=O | 0 |
| CSCC(N)C=O | 59 |
| CSC[C@@H]1N[C@H]1O | 135 |